Calculated relative energies of isomers, kJ/mol (gas phase, electronic energies; best shapes found; machine-learned potential, ±2 kJ/mol)

| isomer | energy |
|---|---|
| N=NC(=O)CCCl | 0 |
| CC(Cl)C(=O)N=N | 4 |
| C/C(Cl)=C(\O)N=N | 13 |
| [O-]C1=N[NH2+]CC1Cl | 16 |

| isomer | energy |
|---|---|
| C[C@H]1C=C(Cl)N[C@H]1C | 0 |
| C=CC(C)CC(=N)Cl | 23 |
| C=CC(C)/C=C(\N)Cl | 50 |
| C[C@H]1[C@H]2[C@@H](Cl)N2[C@H]1C | 163 |

| isomer | energy |
|---|---|
| C/N=C(\Cl)C(C)Cl | 0 |
| C=CC(Cl)(Cl)NC | 55 |
| CC1N(C)C1(Cl)Cl | 101 |

| isomer | energy |
|---|---|
| CC(=N)CC(O)CC(C)C | 0 |
| CC(C)[C@H]1[C@H](O)C[C@@]1(C)N | 34 |
| CC(C)=CC(O)C[C-](C)[NH3+] | 268 |

| isomer | energy |
|---|---|
| C=C=NC(=C)C(Cl)CC | 0 |
| C#C/N=C(\C)C(Cl)CC | 26 |
| C#CN/C(C)=C(/Cl)CC | 56 |

| isomer | energy |
|---|---|
| S[C@@H]1C[C@H]2CC[C@@H]1C2 | 0 |
| C[C@H]1CC[C@@H](C=S)C1 | 49 |
| C=CC(C)C/C=C\S | 121 |